Isomers by computed energy, kcal/mol (electronic energies, gas phase; best shapes found)

CC1(CO)ON=CC([SiH3])=C1Cl  0.0
C[C@@]12CO[C@@H](NO1)C([SiH3])=C2Cl  8.3 ± 0.8
C[C@@]12CO[C@]1(Cl)[C@@H]([SiH3])C=NO2  8.3 ± 0.8
CC1=C(Cl)C([SiH3])=CN(CO)O1  10.2 ± 0.8
C[C@@]12CO[C@]1(Cl)C([SiH3])=CNO2  15.2 ± 0.8
C/C(CO)=C(Cl)\C([SiH3])=C/N=O  30.3 ± 2.1
C=C(CO)/C(Cl)=C(/[SiH3])CN=O  33.0 ± 0.8